Calculated reactions, lowest barriers found (electronic energies, gas phase; products apart; ±3 kJ/mol)

**O=C(S)C(=S)CC(O)O**

| product | reaction energy (kJ/mol) | barrier (kJ/mol) |
|---|---|---|
| O=C1SC1(S)CC(O)O | +44 | 119 |
| C=C(S)C(=O)S.O=CO | +17 | 126 |
| OC(=S)C(=S)CC(O)O | +18 | 140 |
| O[C@@H]1CC(=S)[C@@](O)(S)O1 | +21 | 200 |
| O.O=CCC(=S)C(=O)S | +54 | 205 |
| O/C(S)=C1/CC(O)OS1 | +81 | 242 |